Calculated barriers (gas phase, electronic energies; machine-learned potential)

C#C[C@H:1]1[N:2]=[N:3][C@:4]12NC2(C)C>>C#C/[CH:1]=[C:4]1/NC1(C)C.[N:2]#[N:3]
broken C1–N2, N3–C4
barrier 103 ± 9 kJ/mol

C#C[C@H:1]1N=N[C@:2]12NC2(C)C>>C#C/[CH:1]=N/N=[C:2]1/NC1(C)C
broken C1–C2
barrier 139 ± 3 kJ/mol

C[C:5]1(C)[C@@:3]2(N=N[C@@H:2]2C#[CH:1])[NH:4]1>>C[C:5]1(C)[CH:1]=C=[CH:2]N=N[C:3]1=[NH:4]
broken C2–C3, N4–C5; formed C1–C5
barrier 245 ± 3 kJ/mol

C#C[C@H]1N=[N:1][C@:2]12[NH:3][C:4]2(C)C>>C#CC1N=[N:1][C:4](C)(C)[C:2]1=[NH:3]
broken N1–C2, N3–C4; formed N1–C4
barrier 260 ± 9 kJ/mol

C#C[C@H:1]1N=N[C@@:2]12C(C)(C)[NH:3]2>>C#C[C:1]1=[C:2](C(C)(C)[NH2:3])N=N1
broken C1–H4, C2–N3; formed N3–H4
barrier 277 ± 3 kJ/mol

C#C[C@H:1]1N=N[C@@:2]12C(C)(C)[NH:3]2>>C#C[CH2:1]/N=N\[C:2]1=[N:3]C1(C)C
broken C1–C2, N3–H4; formed C1–H4
barrier 363 ± 3 kJ/mol

CC/C=C(\C)CC(=[O:1])[O:2][CH2:3][NH2:4]>>CC/C=C(\C)CC([OH:1])=[O:2].[CH2:3]=[NH:4]
broken O2–C3, N4–H5; formed O1–H5
barrier 121 ± 3 kJ/mol

CC/[CH:1]=C(/C[C:3](OCN)=[O:4])[CH3:2]>>CC[C@H:1]1C(=[CH2:2])C[C@@:3]1(OCN)[OH:4]
broken C2–H5; formed C1–C3, O4–H5
barrier 301 ± 3 kJ/mol